Lowest calculated barriers found (gas phase, no zero-point energy; products apart; closed-shell steps only)

product, barrier, reaction energy (kJ/mol)

**C=NCC(=O)CC**
C/C=C1/CNCO1	218 ± 2	6 ± 2
C#N.C=C(O)CC	219 ± 2	43 ± 2  (loss of hydrogen cyanide)
CCC1C=NCO1	242 ± 2	-15 ± 2
C=N/C=C(/O)CC	265 ± 2	24 ± 2  ([1,3] hydrogen shift)
C=NC.CC=C=O	291 ± 2	121 ± 2
C=NC/C(O)=C\C	302 ± 2	50 ± 2  ([1,3] hydrogen shift)
C=NC/C(O)=C/C	312 ± 2	34 ± 2  ([1,3] hydrogen shift)

---

**N[C@@H]1C[C@@H](Cl)C=C1Cl**
Cl.NC1=C(Cl)C=CC1	160 ± 2	45 ± 2  (loss of hydrogen chloride)
N[C@@H]1C[C@H]2[C@@H](Cl)[C@@]12Cl	227 ± 9	129 ± 2
ClC1=CCC(Cl)=C1.N	241 ± 2	60 ± 2  (loss of ammonia)
ClC1=CC(Cl)C=C1.N	274 ± 2	73 ± 2  (loss of ammonia)
Cl[C@@H]1C[C@H]2N[C@@]2(Cl)C1	339 ± 2	61 ± 2

---

**OC1N=C(F)ON1**
NO/C(F)=N\C=O	180 ± 2	14 ± 2
N/C(O)=N\C(=O)F	188 ± 2	-299 ± 2
O=C(F)N1NC1O	193 ± 9	-33 ± 2  ([1,3] shift of a group)
Fc1ncno1.O	194 ± 2	-36 ± 2  (loss of water)

---

**COC[C@@H](C)[C@](C)(N)F**
COCC(C)C(C)=N.F	176 ± 3	66 ± 3  (loss of hydrogen fluoride)
C=C(C)C(C)(N)F.CO	310 ± 3	69 ± 3  (loss of methanol)
C=C(N)C(C)COC.F	316 ± 3	81 ± 3  (loss of hydrogen fluoride)
C.C[C@H](C=O)[C@](C)(N)F	375 ± 9	-1 ± 3  (loss of methane)
C.COCC(C)C(=N)F	410 ± 9	67 ± 3  (loss of methane)
C=C(N)F.CCCOC	493 ± 3	126 ± 3